Loss of acetylene, calculated reaction energy and barrier (gas phase, electronic energies; products apart; closed-shell steps only; from a machine-learned potential)

(reaction energy, barrier; kcal/mol)
C=CCC(=C)COC=C | C#C.C=COCC(=C)C | 37.1 ± 0.4 | 72.4 ± 0.4
C=CC/C(Cl)=C(\C)ON | C#C.C=C(Cl)C(C)ON | 37.7 ± 0.6 | 72.5 ± 0.6
C=C=C(C)C=C | C#C.CC#CC | 39.4 ± 0.2 | 72.6 ± 0.3
C=CC/C=C/OCC(=C)C(C)=O | C#C.C=CCOCC(=C)C(C)=O | 45.2 ± 0.5 | 77.2 ± 0.5
C=CC/C=C/OCC=C | C#C.C=CCOCC=C | 43.5 ± 0.4 | 77.6 ± 0.4
C=CC/C=C/OCC(=C)C=O | C#C.C=CCOCC(=C)C=O | 42.7 ± 0.5 | 78.5 ± 0.5
C=CC1C=COC1 | C#C.C1=CCOC1 | 42.4 ± 0.3 | 79.5 ± 0.4
C=COCC(=C)C(=C)C | C#C.C=C(C)C(=C)CO | 34.2 ± 0.4 | 82.3 ± 0.4
C=COCC(=C)C(F)F | C#C.C=C(CO)C(F)F | 33.2 ± 0.6 | 82.7 ± 0.6
C=CCC(=C)COC=C | C#C.C=CCC(=C)CO | 33.8 ± 0.4 | 82.7 ± 0.4